Partners for CC(=O)/C=C/N(C)C: lowest calculated barriers found (electronic energies, gas phase; relative to separate molecules; closed-shell steps only; ±0.7 kcal/mol)

| partner | products | barrier (kcal/mol) | reaction energy (kcal/mol) |
|---|---|---|---|
| hydrogen chloride | CC(=O)CC(Cl)N(C)C | 9 | -13 |
| phosphaethene | CC1=CC(N(C)C)CPO1 | 10 | -34 |
| hydroxylamine | CN(C)/C=C/C(C)(O)[NH2+][O-] | 11 | +6 |
| nitrone | CC(=O)[C@@H]1CN(C)O[C@H]1N(C)C | 13 | -25 |
| hydrogen fluoride | CC(=O)CC(F)N(C)C | 26 | -8 |
| cyclopentadiene | CC(=O)[C@@H]1[C@@H](N(C)C)[C@H]2C=C[C@@H]1C2 | 26 | -17 |
| water | CC(=O)CC(O)N(C)C | 42 | -7 |
| vinyl alcohol | CC(=O)C(CC=O)CN(C)C | 44 | -19 |
| methyl vinyl ether | COC(C)OC(C)=C=CN(C)C | 56 | +11 |